Lowest calculated barriers found (gas phase, electronic energies; reactants and products apart; closed-shell steps only; from a machine-learned potential)

Reactions of CC/C(C)=N/C(Cl)=C=S

| product | barrier (eV) | reaction energy (eV) |
|---|---|---|
| C=C(CC)/N=C(/Cl)C=S | 1.27 ± 0.03 | -0.21 ± 0.03 |
| C=C(CC)N=C=C=S.Cl | 2.32 ± 0.09 | 1.34 ± 0.09 |

---

Reactions of CC1(Cl)C=C/C1=C\N

| product | barrier (eV) | reaction energy (eV) |
|---|---|---|
| C/C(Cl)=C\C=C=CN | 1.82 ± 0.02 | 0.21 ± 0.02 |
| CC1=CC=C1C(N)Cl | 2.01 ± 0.03 | 1.39 ± 0.02 |
| C=C1C=C/C1=C\N.Cl | 2.13 ± 0.03 | 0.87 ± 0.02 |
| C[C@@]1(Cl)C=C[C@H]1[C]N | 2.73 ± 0.02 | 1.48 ± 0.02 |
| C[C@@]1(Cl)C=C[C@H]1C=N | 2.90 ± 0.03 | 0.03 ± 0.02 |
| CC1(Cl)CC=C1C=N | 3.16 ± 0.03 | -0.20 ± 0.02 |

---

Reactions of C1CN2CC1C2.NC1=CCC=C1

| product | barrier (eV) | reaction energy (eV) |
|---|---|---|
| NC1=CCC[C@@H]1[C@H]1[C@H]2CCN1C2 | 2.46 ± 0.04 | -1.12 ± 0.04 |
| NC1=C[C@@H]([C@@H]2CC3CN2C3)CC1 | 2.49 ± 0.04 | -0.99 ± 0.04 |
| NC1=C[C@@H]([C@H]2CN3CC2C3)CC1 | 2.57 ± 0.04 | -0.92 ± 0.04 |
| NC1=CCC[C@@H]1[C@@H]1CN2CC1C2 | 2.70 ± 0.04 | -0.90 ± 0.04 |

---

Reactions of CCC(C)=C=C(C)C(C)Cl

| product | barrier (eV) | reaction energy (eV) |
|---|---|---|
| C=CC(C)=C=C(C)CC.Cl | 2.13 ± 0.03 | 0.78 ± 0.03 |
| C=C.CC#C[C@@H](C)[C@H](C)Cl | 2.57 ± 0.03 | 1.25 ± 0.03 |
| C=CCl.CC#CC(C)CC | 2.76 ± 0.03 | 1.31 ± 0.03 |
| CCC1=C([C@@H](C)[C@@H](C)Cl)C1 | 4.57 ± 0.03 | 0.87 ± 0.03 |